Calculated barriers (gas phase, electronic energies; machine-learned potential, ±1.8 kJ/mol)

reactant: C[CH:1]([OH:2])[O:3]CF
product: C[CH:1]=[O:2].FC[OH:3]
bonds: broken C1-O3, O2-H4; formed O3-H4
barrier: 205 kJ/mol

reactant: C[CH:1]([OH:2])[O:3][CH2:4]F
product: C[CH:1]=[O:2].F[CH:4]=[O:3].[H:5][H:6]
bonds: broken C1-O3, O2-H5, C4-H6; formed H5-H6
barrier: 276 kJ/mol

reactant: FCO[CH:2]([CH3:1])[OH:3]
product: FCO[CH:2]=[CH2:1].[OH2:3]
bonds: broken C1-H4, C2-O3; formed O3-H4
barrier: 309 kJ/mol

reactant: FCO[CH:2]([CH3:1])[OH:3]
product: FCO[CH:2]=[O:3].[CH4:1]
bonds: broken C1-C2, O3-H4; formed C1-H4
barrier: 373 kJ/mol

reactant: C[CH:1](OCF)[OH:2]
product: C[C:1](OCF)=[O:2].[H:3][H:4]
bonds: broken C1-H3, O2-H4; formed H3-H4
barrier: 377 kJ/mol